Isomers, calculated energies in kJ/mol (gas phase, electronic energies; best shapes found; machine-learned potential, ±3 kJ/mol)

isomer,energy
C=C1COC(=C)S1,0
C#CSC(=C)OC,162
C=C(OC)C1=CS1,190
COC1=[S+][C-]=CC1,217

isomer,energy
CC1=NC(=O)CC1N=O,0
CC1(N=O)C=CC(O)=N1,27
C=CC(C)(N=O)N=C=O,31
C/C(=C\COC#N)N=O,144
C/C(=C/COC#N)N=O,145

isomer,energy
CCCC(=S)COC=O,0
CC/C=C1\COC(O)S1,27
CC/C=C(\CO)SC=O,28

isomer,energy
C=C(CC(C)=N)P(C)N,0
CC(=N)/C=C(\C)P(C)N,1
CP/N=C(\C)CC(C)=N,17
C/C(N)=C/C1(C)NP1C,32
CC(=N)CC1(C)NP1C,41
C/C(N)=C\C1(C)NP1C,53